Lowest calculated barriers found (electronic energies, gas phase; relative to the pair in contact; products in contact; ±3 kJ/mol)

Reactions of CC#[O+].O=C(Cl)CCCl

| product | barrier (kJ/mol) | reaction energy (kJ/mol) |
|---|---|---|
| CC(=O)Cl.[O+]#CCCCl | 38 | 5 |
| CC1=[O+]C(Cl)(CCCl)O1 | 111 | 56 |
| CC(=[OH+])O/C(Cl)=C/CCl | 128 | 41 |
| C/C(Cl)=[O+]/CCC(=O)Cl | 179 | 7 |

* * *

Reactions of C=C(C)CC(=O)Cl.CC#[O+]

| product | barrier (kJ/mol) | reaction energy (kJ/mol) |
|---|---|---|
| C=C(C)CC#[O+].CC(=O)Cl | 30 | -13 |
| C=C(C)C/C(Cl)=[O+]/C(=C)O | 372 | 95 |

* * *

Reactions of CC#[O+].C[Si](C)(C)CC(=O)Cl

| product | barrier (kJ/mol) | reaction energy (kJ/mol) |
|---|---|---|
| CC(=O)Cl.C[Si](C)(C)CC#[O+] | 35 | -42 |